Calculated start, saddle point and product (gas phase, electronic energies; from a machine-learned potential, ±0.6 kcal/mol)

O[C@H]1C[C@@H](O)C1=S → O=CC/C(S)=C/O

Reactant (Å):
O -0.97 0.51 -2.06
C -0.02 -0.02 -1.20
C 0.69 0.84 -0.11
C 0.67 -0.40 0.83
O 0.48 -0.28 2.19
C -0.50 -0.84 -0.02
S -1.99 -1.29 0.40
H -1.83 0.39 -1.65
H 0.73 -0.56 -1.78
H 1.66 1.26 -0.37
H 0.01 1.61 0.26
H 1.55 -1.01 0.64
H -0.47 -0.34 2.36

Transition state (Å), 23.3 kcal/mol above it:
O -1.04 0.23 -2.14
C 0.04 0.05 -1.30
C 0.42 1.10 -0.32
C 0.77 -0.68 0.96
O 0.52 -0.92 2.21
C -0.30 -0.48 0.07
S -1.91 -0.59 0.64
H -1.83 0.05 -1.60
H 0.88 -0.41 -1.81
H 1.46 1.34 -0.16
H -0.33 1.81 -0.00
H 1.81 -0.72 0.67
H -0.48 -0.92 2.26

Product (Å), at -12.6 kcal/mol:
O -0.79 0.34 -2.71
C 0.12 0.14 -1.94
C 0.36 0.95 -0.69
C 0.73 -0.43 1.36
O 0.39 -1.22 2.39
C -0.11 0.14 0.49
S -1.85 -0.04 0.75
H -2.14 -0.68 -0.39
H 0.80 -0.72 -2.08
H 1.43 1.13 -0.59
H -0.17 1.89 -0.76
H 1.80 -0.28 1.29
H -0.57 -1.36 2.35

Changing bonds at start, saddle and product (Å; atoms numbered as listed): O1–H8 0.96, 0.97, 2.86; C2–C6 1.51, 1.51, 2.44; C3–C4 1.56, 2.22, 2.49; C3–C6 2.06, 1.78, 1.50; S7–H8 2.66, 2.34, 1.34


C[C@]1(O)C[C@H](N)OC(=O)[C@H]1F → C[C@](O)(/C=C/N)[C@H](F)C(=O)O

Reactant (Å):
C -0.91 -1.35 1.66
C -0.42 -0.20 0.80
O -1.17 0.99 1.07
C -0.58 -0.48 -0.68
C -0.14 0.71 -1.51
N -0.16 0.40 -2.89
O 1.20 1.16 -1.13
C 1.60 1.19 0.15
O 2.44 1.96 0.52
C 1.05 0.09 1.06
F 1.21 0.48 2.37
H -0.38 -2.27 1.42
H -0.76 -1.13 2.71
H -1.98 -1.50 1.48
H -0.98 1.26 1.97
H 0.01 -1.36 -0.95
H -1.63 -0.68 -0.90
H -0.79 1.56 -1.33
H 0.08 1.20 -3.45
H 0.49 -0.35 -3.11
H 1.65 -0.80 0.89

Transition state (Å), 42.9 kcal/mol above it:
C -0.95 -1.33 1.49
C -0.26 -0.20 0.75
O -0.91 1.03 1.02
C -0.33 -0.43 -0.77
C -0.54 0.76 -1.52
N -1.10 0.80 -2.70
O 2.20 0.16 -0.90
C 2.02 0.78 0.20
O 2.31 1.93 0.49
C 1.22 -0.08 1.19
F 1.20 0.46 2.47
H -0.52 -2.30 1.21
H -0.84 -1.19 2.56
H -2.01 -1.33 1.25
H -0.48 1.41 1.80
H 0.83 -0.53 -1.05
H -0.92 -1.29 -1.09
H -0.14 1.69 -1.15
H -1.11 1.64 -3.24
H -1.49 -0.04 -3.12
H 1.67 -1.07 1.26

Product (Å), at 12.3 kcal/mol:
C -1.14 -0.83 1.65
C -0.24 -0.01 0.72
O -0.53 1.37 0.85
C -0.48 -0.41 -0.70
C -0.87 0.45 -1.65
N -1.10 0.14 -2.98
O 2.22 0.76 -0.87
C 2.21 0.75 0.47
O 2.95 1.43 1.11
C 1.23 -0.24 1.11
F 1.36 -0.11 2.47
H -0.92 -1.89 1.56
H -0.99 -0.54 2.69
H -2.17 -0.65 1.37
H -0.31 1.64 1.74
H 1.43 0.31 -1.21
H -0.40 -1.47 -0.92
H -0.97 1.50 -1.41
H -1.69 0.78 -3.48
H -1.28 -0.82 -3.19
H 1.53 -1.26 0.84

Changing bonds at start, saddle and product (Å; atoms numbered as listed): C4–H16 1.09, 1.19, 2.10; C5–O7 1.47, 2.88, 3.20; O7–H16 2.79, 1.54, 0.97